Computed reactions and barriers (electronic energies, gas phase; products apart; machine-learned potential, ±3 kJ/mol)

CC/[C:1](C)=C(/CO)[O:2][CH2:3][CH:4]=S → CC[CH:1](C)C(CO)=[O:2].S=[C:4]=[CH2:3] (fragmentation): broken O2–C3, C4–H5; formed C1–H5; activation energy 220 kJ/mol, energy change -13 kJ/mol

CC/C(C)=C(/CO)O[CH2:1]C=[S:2] → CC/C(C)=C(/CO)O/[CH:1]=C/[SH:2] ([1,3] hydrogen shift): broken C1–H3; formed S2–H3; activation energy 240 kJ/mol, energy change -7 kJ/mol

CC/C(=C(\OCC=S)[CH2:2][OH:3])[CH3:1] → CCC(C(OCC=S)=[CH2:2])=[CH2:1].[OH2:3] (loss of water): broken C1–H4, C2–O3; formed O3–H4; activation energy 291 kJ/mol, energy change 24 kJ/mol